[1,2] hydrogen shift, calculated barrier and reaction energy (gas phase, no zero-point energy; closed-shell steps only; from a machine-learned potential)

(barrier, reaction energy; kJ/mol)
C[C@@H]1CC[C@]2(Cl)OC[C@H]1O2 → C[C@@H]1CC[C@]2(Cl)OC[C-]1[OH+]2: 395 ± 3, 338 ± 3
CC1=C(F)C=NC1 → CC1=C(F)[C]NC1: 326 ± 2, 134 ± 2
C=C1NN1CSC → C=C1[N-][NH+]1CSC: 196 ± 2, 62 ± 2
C=C(COC)C1BN1 → C=C(COC)C1=[NH+][BH2-]1: 222 ± 2, 49 ± 2
CNC#CNO → CN[C]/C=N\O: 223 ± 2, -25 ± 2
COC(OC(C)=O)c1ccccc1 → [CH2-][OH+]C(OC(C)=O)c1ccccc1: 383 ± 2, 355 ± 2
PC1C=CCN=C1 → PC1C=C[CH-][NH+]=C1: 266 ± 2, 83 ± 2
O=C=C(Br)C=O → O=C=C(Br)[C]O: 336 ± 2, 160 ± 2
CC/C(=N/O)C(C)P → CC/C(=[NH+]/[O-])C(C)P: 236 ± 2, 41 ± 2
CNP1ONC=C1C → C[NH+]=P1=C(C)C[N-]O1: 256 ± 2, 217 ± 9
CC(=[NH2+])[BH-]1CCC(C)S1 → C[C@@H]1CCB([C@H](C)N)S1: 37 ± 3, -57 ± 3
Cc1[c-][nH+][nH]c1O → Cc1cn[nH]c1O: 144 ± 2, -195 ± 2